Computed activation energies (electronic energies, gas phase; relative to separate molecules; closed-shell steps only)

Reactant: CCC/C(=C/O)CC
Product: C=C.C=C(CC)CO
Barrier: 266 ± 1 kJ/mol

Reactant: CCC/C(=C/O)CC
Product: C.C=C(C=O)CCC
Barrier: 278 ± 2 kJ/mol

Reactant: CCC/C(=C/O)CC
Product: CCCC(C=O)CC
Barrier: 280 ± 1 kJ/mol

Reactant: CCC/C(=C/O)CC
Product: CC[C@@H]1[C@@H](O)[C@@H]1CC
Barrier: 355 ± 8 kJ/mol

Reactant: CCC/C(=C/O)CC
Product: CCC/C=C(/O)CC
Barrier: 536 ± 1 kJ/mol

Reactant: C/C=C(\C)C1NCO1
Product: C/C=C(\C)C=N.C=O
Barrier: 149 ± 2 kJ/mol

Reactant: CCCSC(C)OC
Product: C=CSCCC.CO
Barrier: 292 ± 2 kJ/mol

Reactant: CCCSC(C)OC
Product: C=CC.COC(C)S
Barrier: 300 ± 3 kJ/mol

Reactant: CCCSC(C)OC
Product: C=C.COC(C)SC
Barrier: 367 ± 9 kJ/mol

Reactant: CC#COCN.NO/C(O)=N/O
Product: C/C=C(\OCN)N(O)C(=O)ON
Barrier: 104 ± 4 kJ/mol

Reactant: C#N.C=C(C)CCl
Product: C=C(CCl)CC=N
Barrier: 149 ± 2 kJ/mol

Reactant: C#N.C=C(C)CCl
Product: C/C(=C/Cl)CC=N
Barrier: 150 ± 2 kJ/mol

Reactant: C#N.C=C(C)CCl
Product: C=NCC(=C)CCl
Barrier: 191 ± 2 kJ/mol

Reactant: C#N.C=C(C)CCl
Product: C=NC/C(C)=C\Cl
Barrier: 192 ± 2 kJ/mol

Reactant: C#N.C=C(C)CCl
Product: [C-]#[N+]C(C)(C)CCl
Barrier: 241 ± 2 kJ/mol

Reactant: C#N.C=C(C)CCl
Product: CC1(CCl)CC=N1
Barrier: 277 ± 9 kJ/mol

Reactant: C#N.C=C(C)CCl
Product: CC(CCl)CC#N
Barrier: 305 ± 2 kJ/mol

Reactant: CCOC(C)=C=COC
Product: C=C.CO/C=C\C(C)=O
Barrier: 200 ± 2 kJ/mol

Reactant: CCOC(C)=C=COC
Product: CC#CCOC.CC=O
Barrier: 218 ± 2 kJ/mol

Reactant: CCOC(C)=C=COC
Product: C#CC(C)OCC.C=O
Barrier: 229 ± 2 kJ/mol

Reactant: CCOC(C)=C=COC
Product: CC/C(=C\OC)C(C)=O
Barrier: 274 ± 2 kJ/mol

Reactant: CCOC(C)=C=COC
Product: C#CC(=C)OCC.CO
Barrier: 294 ± 2 kJ/mol

Reactant: CCOC(C)=C=COC
Product: C=C.COC=C=C(C)O
Barrier: 324 ± 2 kJ/mol

Reactant: CCOC(C)=C=COC
Product: C=C=C=COC.CCO
Barrier: 336 ± 2 kJ/mol